N#C/C=C\C#N with 4 partners: lowest computed barriers found (gas phase, no zero-point energy; relative to separate molecules; ±0.6 kcal/mol)

- methylborane → CBC(C#N)CC#N (barrier 3 kcal/mol, reaction energy -36 kcal/mol)
- pyridine → N#C[C@H]1[C@@H]2C=C[C@@H](N=C2)[C@H]1C#N (barrier 29 kcal/mol, reaction energy -2 kcal/mol)
- methyl vinyl ether → CO[C@H]1C[C@H](C#N)C=C=N1 (barrier 31 kcal/mol, reaction energy 15 kcal/mol)
- hydrogen bromide → N#C/C=C\C(=N)Br (barrier 34 kcal/mol, reaction energy -6 kcal/mol)